Computed reactions, easiest found (gas phase, electronic energies; reactants and products apart; machine-learned potential)

reaction, barrier, reaction energy (kcal/mol)
CC(C)(C)NCO -> C=O.CC(C)(C)N | 38.9 ± 0.5 | 15.7 ± 0.5
CC(C)(C)NCO -> C=NC(C)(C)C.O | 52.5 ± 0.5 | 11.0 ± 0.5
CC(C)(C)NCO -> C=C(C)C.C=N.O | 70.5 ± 0.5 | 32.4 ± 0.5
CC(C)(C)NCO -> CC(C)(C)/N=C/O.[H][H] | 98.9 ± 0.5 | 19.9 ± 0.5
CC(C)(C)NCO -> C.CC(C)=NCO | 100.0 ± 0.5 | 13.4 ± 0.5
CC(C)(C)NCO -> CC(C)CNCO | 114.9 ± 0.5 | 2.6 ± 0.5
C=C(C)/C(C)=N/C(F)=S -> C=C(C)C(=C)/N=C(/F)S | 27.0 ± 0.6 | 7.2 ± 0.6
C=C(C)/C(C)=N/C(F)=S -> C=C(C)C(=C)N=C=S.F | 45.3 ± 0.7 | 3.2 ± 0.6
C=C(C)/C(C)=N/C(F)=S -> C=C(C)C1CSC(F)=N1 | 70.7 ± 0.6 | -6.5 ± 0.6
N=C(N=O)/N=C\SN -> N=[S+]/C=N\C(N)=N\[O-] | 31.1 ± 0.6 | 10.8 ± 0.6
N=C(N=O)/N=C\SN -> N=[S+]/C=N\C(N)=N/[O-] | 32.1 ± 0.6 | 14.0 ± 0.6
C=C(Br)/C=N/N.C=C(O)SC=O -> N[N-]/C=C(/Br)CC/C(O)=[S+]/C=O | 26.2 ± 2.2 | 21.3 ± 2.2
C=C(Br)/C=N/N.C=C(O)SC=O -> NN1C=C(Br)CC(O)(SC=O)C1 | 32.5 ± 0.8 | -29.7 ± 0.8
C=C(Br)/C=N/N.C=C(O)SC=O -> C=C(Br)/C=N/NC=O.C=C(O)S | 33.2 ± 0.8 | -5.1 ± 0.8
C=C(Br)/C=N/N.C=C(O)SC=O -> C=C(Br)[C@@H](N=N)[C@](C)(O)SC=O | 44.1 ± 0.9 | -14.5 ± 0.9
C/N=N\C(O)Br.CC1C=C(N)S1 -> C[C@@H]1C[C@@](N)(N(C)/N=C(\O)Br)S1 | 33.6 ± 0.9 | -38.6 ± 0.8
C[SiH](C)C(=S)/C=C/CO -> C[Si]1(C)S/C1=C/CCO | 48.3 ± 0.6 | -13.8 ± 0.6
C[SiH](C)C(=S)/C=C/CO -> C[SiH](C)/C(S)=C/C=C\O | 49.4 ± 0.6 | -4.7 ± 0.6
C[SiH](C)C(=S)/C=C/CO -> C[Si]1(C)SC1/C=C/CO | 52.1 ± 0.6 | -17.8 ± 0.6
C[SiH](C)C(=S)/C=C/CO -> C[SiH](C)C(S)=C=CCO | 61.2 ± 0.6 | 11.8 ± 0.6
C[SiH](C)C(=S)/C=C/CO -> C=C=CC(=S)[SiH](C)C.O | 81.5 ± 0.6 | 21.9 ± 0.6